Loss of ethylene, calculated reaction energy and barrier (gas phase, electronic energies; products apart; closed-shell steps only)

reaction energy, barrier in kJ/mol
C=CP1C=C(Cl)CCO1 → C=C.ClC1=CCOP=C1: 103 ± 3, 223 ± 3
CCSC(=O)SCC → C=C.CCSC(=O)S: 118 ± 2, 309 ± 2
C#C[C@@H](CC)[C@@H](O)BS → C=C.C=C=CC(O)BS: 118 ± 3, 272 ± 3
CC[C@@H]1CC[C@H](C(F)F)C1=O → C=C.OC1=CCCC1C(F)F: 157 ± 3, 268 ± 3
CC#CN(CC)CCOC → C=C.CC=C=NCCOC: 43 ± 3, 214 ± 3
C=C[C@@](O)(CC)[C@H](C)N → C/C=C(\O)C(C)N.C=C: 89 ± 3, 246 ± 3
CCN=C=C=C(C)[SiH3] → C/C([SiH3])=C/C#N.C=C: -62 ± 2, 139 ± 2
C=C=C(C=S)CC → C=C.CC#CC=S: 126 ± 2, 247 ± 2
C#CC(C=O)(CC)CC → C=C.C=C=C(C=O)CC: 81 ± 2, 239 ± 2
C=NCCCOCC → C=C.C=NCCCO: 69 ± 2, 304 ± 2
CC[C@@H]1CC[C@H](C(F)(F)F)C1=O → C=C.OC1=CCCC1C(F)(F)F: 153 ± 4, 253 ± 4
CCSC(=O)SCC → C=C.CCSC(O)=S: 141 ± 2, 236 ± 2